[1,3] hydrogen shift, calculated (gas phase, no zero-point energy; closed-shell steps only; machine-learned potential, ±0.5 kcal/mol)

(reaction energy, barrier; kcal/mol)
C=C(C)C(Cl)CN | C=C(C)[C-](Cl)C[NH3+] | +57.1 | 62.7
N[C@]12CC(O)=C[C@H]1CO2 | N[C@]12CC(=O)C[C@H]1CO2 | -8.1 | 64.8
C=C1CC=C(O)C1S | C=C1CCC(=O)C1S | -8.9 | 69.0
C=N[C@H](/N=C/C)[C@H](C)[SiH2]N | C=CN[C@@H](N=C)[C@H](C)[SiH2]N | +4.4 | 69.6
O=C(O)CC(=O)/C=C(/[O-])CCO | O=C(O)CC(=O)C/C([O-])=C/CO | +16.2 | 71.2
CC/C=C\PC | CCC/C=P\C | -0.4 | 75.2